Easiest reactions found, calculated (gas phase, no zero-point energy; closed-shell steps only)

product, barrier, reaction energy (kcal/mol)

Start: CCC(=O)C(=O)N=O
C/C=C(\[O-])C(O)=[N+]=O	63.1 ± 2.1	+28.1 ± 2.1  ([1,4] hydrogen shift)
Start: C=C1CN[C@@H](O)[C@@]2(S)C[C@@H]12
CC1=CCC(=S)C(O)NC1	40.4 ± 0.7	-6.8 ± 0.7
C=C1CCC(=S)C(O)NC1	60.7 ± 0.7	-7.6 ± 0.7
C=C1CN[C@@H](O)C(=S)[C@H]1C	61.1 ± 0.7	-9.2 ± 0.7